Calculated relative energies of isomers, eV (electronic energies, gas phase; best shapes found; ±0.03 eV)

C/N=C/[C@H](PC)[C@@H](C)O  0.00
CN/C=C(/PC)C(C)O  0.10
C/N=C/[C@H](PC)[C@H](C)O  0.17

---

C=C(C/C(Br)=C/C)C(C)=N  0.00
C/C=C(\Br)CC1=C(C)NC1  0.82
C=C[C@]1(Br)C[C@@]12CN[C@@H]2C  1.26
[CH2-]C1=C(C/C(Br)=C/C)C[NH2+]1  2.92

---

CC/C(C(C)=O)=C(/C)F  0.00
CCC1=C(C)OCC1F  0.08
CCC1=C(C)OC1(C)F  0.76

---

C=C/C(ON)=C(/C)C#CS  0.00
CC1=C([C]S)CC=C1ON  0.09
CC1=C=C(S)CC=C1ON  0.15
C=C/C(ON)=C(/C)C1=CS1  0.64